Partners for OCC(F)F: lowest calculated barriers found (gas phase, electronic energies; reactants and products apart; closed-shell steps only; ±0.6 kcal/mol)

- methylenetrimethylphosphorane → CP(C)(C)(C)OCC(F)F (barrier -4.8 kcal/mol, reaction energy -23.0 kcal/mol)
- hydrogen cyanide → N=COCC(F)F (barrier 53.5 kcal/mol, reaction energy -10.5 kcal/mol)
- vinyl alcohol → CC(O)OCC(F)F (barrier 44.6 kcal/mol, reaction energy -22.0 kcal/mol)
- acetic acid → CC(O)(O)OCC(F)F (barrier 40.2 kcal/mol, reaction energy 2.0 kcal/mol)
- formonitrile oxide → O/N=C\OCC(F)F (barrier 29.0 kcal/mol, reaction energy -25.2 kcal/mol)
- ammonia → F.NC(F)CO (barrier 64.5 kcal/mol, reaction energy -5.2 kcal/mol)
- dimethylborane → C.CBOCC(F)F (barrier 21.4 kcal/mol, reaction energy -35.3 kcal/mol)
- diazomethane → C=NNOCC(F)F (barrier 53.7 kcal/mol, reaction energy 17.4 kcal/mol)
- phosphaethene → CPOCC(F)F (barrier 29.5 kcal/mol, reaction energy -33.7 kcal/mol)
- hydrogen chloride → F.OCC(F)Cl (barrier 50.1 kcal/mol, reaction energy 0.8 kcal/mol)
- methylborane → CBC(O)C(F)F.[H][H] (barrier 25.0 kcal/mol, reaction energy 3.4 kcal/mol)
- pyridine → FC(F)COC1C=CC=CN1 (barrier 39.1 kcal/mol, reaction energy 10.3 kcal/mol)
- cyclopentadiene → FC(F)COC1C=CCC1 (barrier 51.3 kcal/mol, reaction energy -10.7 kcal/mol)
- nitrone → CN(O)COCC(F)F (barrier 21.6 kcal/mol, reaction energy -12.6 kcal/mol)